Calculated barriers (gas phase, no zero-point energy; from a machine-learned potential, ±2 kJ/mol)

reactant: C[SiH2][C@:1](N)([Br:2])[C@H:3](C)N
product: C[SiH2]/[C:1](N)=[C:3](\C)N.[BrH:2]
bonds: broken C1-Br2, C3-H4; formed Br2-H4
barrier: 90 kJ/mol

reactant: C[C@H](N)[C@:3](N)([SiH2:2][CH3:1])[Br:4]
product: C[C@H](N)[C@:3](N)([CH3:1])[SiH2:2][Br:4]
bonds: broken C1-Si2, C3-Br4; formed C1-C3, Si2-Br4
barrier: 124 kJ/mol

reactant: C[SiH2][C@](N)(Br)[C@H:1]([CH3:2])[NH2:3]
product: C[SiH2]C(N)(Br)[CH:1]=[CH2:2].[NH3:3]
bonds: broken C1-N3, C2-H4; formed N3-H4
barrier: 303 kJ/mol